Loss of fluoromethane, calculated barrier and reaction energy (gas phase, no zero-point energy; products apart; closed-shell steps only; from a machine-learned potential, ±0.6 kcal/mol)

(barrier, reaction energy; kcal/mol)
C/N=C(\F)OC | CF.CN=C=O | 75.8 | 1.0
C[S+](C1CO1)[B-](F)(F)F | CF.FB(F)SC1CO1 | 76.3 | 39.2
CCC(P)COCF | CCC(P)C=O.CF | 88.9 | 9.4
CC(C[SiH3])C(C)(C)CF | C=C(C)C(C)C[SiH3].CF | 90.1 | 24.5
C/N=C(\F)OC | CF.COC#N | 98.9 | 27.6